Computed reactions and their energies (gas phase, electronic energies; relative to separate molecules; products apart, ions in contact; closed-shell steps only)

CCC1OP1N.O=C(Br)NON1OO1

| product | reaction energy (kcal/mol) | kind |
|---|---|---|
| CCC1OP1[NH2+]C(=O)NON1OO1.[Br-] | -2.6 ± 1.0 | substitution at carbon |

* * *

NCSC1=CN1

| product | reaction energy (kcal/mol) | kind |
|---|---|---|
| N=C[C]SCN | -15.5 ± 0.4 | ring opening |
| C=N.S=C1CN1 | -15.8 ± 0.4 |  |
| NCNC=C=S | -44.1 ± 0.4 |  |
| NCC1NC1=S | -40.9 ± 0.4 | [1,3] shift of a group |

* * *

CCC(=O)C(O)C(C)=O

| product | reaction energy (kcal/mol) | kind |
|---|---|---|
| C=C=O.CC/C(O)=C\O | 45.2 ± 0.4 | loss of ketene |
| C/C=C1\O[C@@](C)(O)[C@@H]1O | 25.1 ± 0.4 |  |
| C=C1O[C@@](O)(CC)[C@H]1O | 27.2 ± 0.4 |  |
| CC/C(O)=C(\O)C(C)=O | 3.7 ± 0.4 | [1,3] hydrogen shift |
| CCC(=O)/C(O)=C(/C)O | 2.6 ± 0.4 | [1,3] hydrogen shift |
| C=C(O)C(O)C(=O)CC | 11.7 ± 0.4 | [1,3] hydrogen shift |
| C.CCC(=O)C=O.[C-]#[O+] | 23.4 ± 0.4 |  |
| CC.CC(=O)C=O.[C-]#[O+] | 25.9 ± 0.4 |  |
| CC(=O)C=O.CCC=O | 25.9 ± 0.4 |  |
| CC=O.CCC(=O)C=O | 25.9 ± 0.4 | loss of acetaldehyde |

* * *

C=C1CSN=C([C@@H](O)Cl)[C@H]1C

| product | reaction energy (kcal/mol) | kind |
|---|---|---|
| C=C1CSN=C(C=O)C1C.Cl | 8.4 ± 0.8 | loss of hydrogen chloride |
| C=C1C[SH+][N-]C(C(O)Cl)=C1C | 30.7 ± 0.8 | hydrogen shift |
| C=C1C[C@@](N=S)([C@@H](O)Cl)[C@H]1C | 40.7 ± 2.1 | [3,3] sigmatropic shift |
| C=C1CSN=CC1C.O=CCl | 16.3 ± 0.8 |  |

* * *

CC(N=O)OC#N

| product | reaction energy (kcal/mol) | kind |
|---|---|---|
| C=CN=O.N=C=O | -9.2 ± 0.5 | loss of isocyanic acid |
| C/C=N/ON=C=O | 8.8 ± 0.5 | [3,3] sigmatropic shift |
| C/C=N\ON=C=O | 9.2 ± 0.5 | [3,3] sigmatropic shift |
| CC=O.N#CN=O | 17.5 ± 0.5 | loss of acetaldehyde |
| C/C(=N\O)OC#N | -17.7 ± 0.5 | [1,3] hydrogen shift |

* * *

O=C1COC12OCO2

| product | reaction energy (kcal/mol) | kind |
|---|---|---|
| C=O.O=C1COC1=O | -7.4 ± 0.3 | retro-[2+2] cycloaddition |
| O=CC1OC12OCO2 | 8.6 ± 0.3 |  |
| O=C1OCO1.[C]1CO1 | 44.3 ± 0.3 |  |

* * *

O=N[C@@](O)(Br)[C@@H](O)CO

| product | reaction energy (kcal/mol) | kind |
|---|---|---|
| Br.O=NC(=O)C(O)CO | 16.6 ± 2.1 | loss of hydrogen bromide |
| O/N=C(/O)Br.O=CCO | 3.9 ± 0.6 |  |
| O/C=C/O.O/N=C(/O)Br | 15.7 ± 0.6 |  |
| N=O.O=C(Br)C(O)CO | 15.3 ± 0.6 |  |
| C=O.O=NC(O)(Br)CO | 23.3 ± 0.6 | loss of formaldehyde |
| CO.O=CC(O)(Br)N=O | 25.2 ± 0.6 | loss of methanol |

* * *

CS/C=C1/CS1

| product | reaction energy (kcal/mol) | kind |
|---|---|---|
| C=C([S-])/C=[S+]/C | 19.9 ± 2.0 | ring opening |
| CS[C]C1CS1 | 32.5 ± 0.4 | [1,2] hydrogen shift |